Calculated barriers for different R in [R]CC(=N)OCN(C)C (gas phase, no zero-point energy; closed-shell steps only; lowest routes found; ±0.8 kcal/mol)

R = difluoromethyl: CN(C)COC(=N)CC(F)F → CN(C)C=O.N=CCC(F)F

barrier, kcal/mol
CN(C)COC(=N)CF → CN(C)C=O.N=CCF: 71
CN(C)COC(=N)CP(C)C → CN(C)C=O.CP(C)CC=N: 71
CN(C)COC(=N)C[SiH3] → CN(C)C=O.N=CC[SiH3]: 72
CC#CCC(=N)OCN(C)C → CC#CCC=N.CN(C)C=O: 73
CN(C)COC(=N)CC(F)F → CN(C)C=O.N=CCC(F)F: 75